Calculated reactions, lowest barriers found (electronic energies, gas phase; reactants and products apart; closed-shell steps only; from a machine-learned potential)

C1=CC=CC=1.CC1CN(N)S1
* CC([S-])C[N+](N)=C1C=CC=C1, energy change -77 ± 2 kcal/mol   Ea = 11 ± 2 kcal/mol

* * *

OC/C(F)=C\CBr
* Br.C=C/C(F)=C\O, energy change 17 ± 1 kcal/mol   Ea = 38 ± 1 kcal/mol
* C=CC(F)(Br)CO, energy change 0 ± 1 kcal/mol   Ea = 38 ± 1 kcal/mol
* Br.C=C/C(F)=C/O, energy change 13 ± 1 kcal/mol   Ea = 40 ± 1 kcal/mol
* Br.FC1=CCOC1, energy change 14 ± 1 kcal/mol   Ea = 52 ± 1 kcal/mol
* FC1(CCBr)CO1, energy change 4 ± 1 kcal/mol   Ea = 71 ± 1 kcal/mol
* C=C(F)/C=C/Br.O, energy change 9 ± 1 kcal/mol   Ea = 74 ± 1 kcal/mol
* F.OCC#CCBr, energy change 27 ± 1 kcal/mol   Ea = 77 ± 1 kcal/mol

* * *

CC/C(=C/CCF)PC
* CC[C@@H]1[C@@H](CCF)P1C, energy change -4 ± 1 kcal/mol   Ea = 55 ± 2 kcal/mol
* C=C/C(CC)=P/C.CF, energy change 22 ± 1 kcal/mol   Ea = 74 ± 1 kcal/mol

* * *

CC(=S)ON(C)CS
* C=NCS.CC(=O)S, energy change -23 ± 1 kcal/mol   Ea = 28 ± 1 kcal/mol
* C/N=C/S.CC(=O)S, energy change -29 ± 1 kcal/mol   Ea = 32 ± 1 kcal/mol
* CN1CSC(C)(S)O1, energy change -4 ± 1 kcal/mol   Ea = 38 ± 1 kcal/mol

* * *

BC1=C(C)C(S)C1(C)C
* BC(=C(C)C)/C(C)=C/S, energy change -3 ± 1 kcal/mol   Ea = 29 ± 1 kcal/mol
* B[C@@H]1C(C)(C)[C@H]2S[C@@]12C, energy change 5 ± 1 kcal/mol   Ea = 50 ± 1 kcal/mol
* B/C(=C(\C)C=S)C(C)C, energy change 0 ± 1 kcal/mol   Ea = 61 ± 1 kcal/mol

* * *

CC1(F)CCNO1
* C=C1CCNO1.F, energy change 23 ± 1 kcal/mol   Ea = 48 ± 1 kcal/mol

* * *

CCON=C=O.NC1=CCP1F
* CCON(C=O)C1(N)C=CP1F, energy change -15 ± 1 kcal/mol   Ea = 46 ± 1 kcal/mol

* * *

C/C(CF)=N\O.CC(C=N)C=N
* C[C@@H](C=N)[C@H](N)[C@@](C)(CF)N=O, energy change 0 ± 1 kcal/mol   Ea = 25 ± 1 kcal/mol
* C/C(=C/F)N(O)[C@@H](N)[C@H](C)C=N, energy change -4 ± 1 kcal/mol   Ea = 38 ± 1 kcal/mol